Computed activation energies (gas phase, electronic energies; relative to the pair in contact; from a machine-learned potential)

Start: C1=C(C2CO2)C1.[C-]#N
* N#C[C@H]1C[C-]1[C@H]1CO1, barrier 0.60 ± 0.02 eV  (addition)
* N#CCC([O-])C1=CC1, barrier 0.66 ± 0.02 eV
* N#C[C@]1([C@@H]2CO2)[CH-]C1, barrier 0.70 ± 0.03 eV  (addition)
* N#CC(C[O-])C1=CC1, barrier 0.73 ± 0.02 eV
* C=C([CH-]C#N)C1CO1, barrier 1.46 ± 0.02 eV
* C=CC1=CC1.N#C[O-], barrier 1.63 ± 0.02 eV
Start: C=[NH2+].O=C(O)CC1=CC1
* C=C(CC(=O)O)C1C[NH2+]1, barrier 0.70 ± 0.03 eV
* [NH2+]=CC1(CC(=O)O)CC1, barrier 1.19 ± 0.03 eV  (addition)
* C=[NH+][C@H]1C[C@@H]1CC(=O)O, barrier 1.97 ± 0.03 eV  (addition)
Start: C1=C(c2cccs2)C1.[Br-]
* BrC/C=[C-]/c1cccs1, barrier 1.44 ± 0.03 eV
* [CH2-]/C(=C/Br)c1cccs1, barrier 1.47 ± 0.03 eV
* C=C[C-](Br)c1cccs1, barrier 1.62 ± 0.03 eV
* [CH-]=C(CBr)c1cccs1, barrier 1.73 ± 0.09 eV
* [S-]/C=C\C=C(\Br)C1=CC1, barrier 2.81 ± 0.03 eV